Calculated reaction energies (electronic energies, gas phase; reactants and products apart; closed-shell steps only)

FC1=CNC2=C(OO2)C1=S
1. O=C1C(=S)C(F)=CN=C1O; reaction energy -3.76 ± 0.03 eV
2. OOC1=C=NC=C(F)C1=S; reaction energy +1.17 ± 0.09 eV

---

CNC[C@]1(C)O[C@H](C)S1
1. CC=O.CNCC(C)=S; reaction energy +0.38 ± 0.03 eV
2. CC=S.CNCC(C)=O; reaction energy +0.33 ± 0.03 eV

---

CCNSCO.N#C/C=N\C=O
1. CCNSC(O)O/C=N\CC#N; reaction energy -1.00 ± 0.04 eV
2. CCNS[C@H](O)[C@@H](C#N)/N=C\O; reaction energy -1.04 ± 0.04 eV
3. N#CC(CCNSCO)/N=C\O; reaction energy -0.99 ± 0.04 eV

---

C=C1CCCN1.O=c1ccc(=O)so1
1. O=C1C=CC(O)(CC2=NCCC2)SO1; reaction energy -0.89 ± 0.04 eV
2. C=C1CCCN1C1CC(=O)OSC1=O; reaction energy -0.87 ± 0.04 eV
3. O=C1C=C=C(OCC2CCCN2)OS1; reaction energy +1.82 ± 0.04 eV

---

PC(CCl)/N=C/S
1. PC(CCl)NC=S; reaction energy -0.47 ± 0.02 eV
2. C=C(P)/N=C/S.Cl; reaction energy +0.71 ± 0.02 eV
3. S.[C-]#[N+]C(P)CCl; reaction energy +1.04 ± 0.02 eV

---

CCC(=CC(O)S)CC
1. CCC(=CC=O)CC.S; reaction energy +0.33 ± 0.03 eV
2. CCC(=CC=S)CC.O; reaction energy +0.26 ± 0.03 eV

---

CPC1(N)CO1.OCSN(S)S
1. CPC(N)(O)CSN(S)SCO; reaction energy -1.84 ± 0.04 eV

---

C=CCNC(C)C
1. C=CC.CC(C)=N; reaction energy +0.29 ± 0.02 eV
2. C=[C-]C[NH2+]C(C)C; reaction energy +2.89 ± 0.02 eV
3. C=C.C=NC(C)C; reaction energy +0.84 ± 0.02 eV
4. CC(C)N1CC1C; reaction energy +0.18 ± 0.02 eV
5. C.C=CC/N=C/C; reaction energy +0.56 ± 0.02 eV
6. C[C@H]1CN[C@@H](C)C1; reaction energy -0.76 ± 0.02 eV
7. CC1(C)CCCN1; reaction energy -0.83 ± 0.02 eV